Isomers, calculated energies in kcal/mol (gas phase, electronic energies; best shapes found; from a machine-learned potential, ±0.6 kcal/mol)

| isomer | energy |
|---|---|
| CC1CSCSP1C | 0.0 |
| CP(C)C1CSCS1 | 9.4 |
| CSC(C=S)P(C)C | 24.5 |
| C=C(SCS)P(C)C | 27.4 |
| CP(C)/C=C/SCS | 27.6 |